Lowest calculated barriers found (electronic energies, gas phase; reactants and products apart; closed-shell steps only)

{"reactant": "C=C(COC(C)=O)OC", "reactions_kj_mol": [{"product": "C=C1OCC(C)(OC)O1", "barrier": 243, "reaction_energy": 41, "error": 2}, {"product": "COC1=COC(C)(O)C1", "barrier": 277, "reaction_energy": 37, "error": 2}, {"product": "C=C(O)OCC(=C)OC", "barrier": 312, "reaction_energy": 112, "error": 2, "type": "[1,3] hydrogen shift"}, {"product": "C=C(CO)OC.C=C=O", "barrier": 342, "reaction_energy": 170, "error": 2, "type": "loss of ketene"}, {"product": "C#CCOC(C)=O.CO", "barrier": 351, "reaction_energy": 154, "error": 2, "type": "loss of methanol"}, {"product": "C=C=COC(C)=O.CO", "barrier": 358, "reaction_energy": 153, "error": 2, "type": "loss of methanol"}]}

{"reactant": "CCC(S)SN.CCCN=C=O", "reactions_kj_mol": [{"product": "CCCNC(=O)NSC(S)CC", "barrier": 150, "reaction_energy": -92, "error": 4, "type": "addition"}, {"product": "CCCN([C]O)SC(CC)SN", "barrier": 234, "reaction_energy": 149, "error": 4, "type": "addition"}]}

{"reactant": "N=CCl", "reactions_kj_mol": [{"product": "Cl.[C-]#[NH+]", "barrier": 187, "reaction_energy": 85, "error": 1, "type": "loss of hydrogen chloride"}, {"product": "C#N.Cl", "barrier": 207, "reaction_energy": 21, "error": 1, "type": "loss of hydrogen chloride"}, {"product": "N#CCl.[H][H]", "barrier": 429, "reaction_energy": 129, "error": 1, "type": "loss of hydrogen"}]}